Substituent effects on [R]C1=CC1 with ethanol (addition), calculated (gas phase, no zero-point energy; relative to separate molecules; lowest routes found; from a machine-learned potential)

R = dihydroxyboryl: CCO.OB(O)C1=CC1 → CCO[C@H]1C[C@@H]1B(O)O

| R | barrier (kJ/mol) | reaction energy (kJ/mol) |
|---|---|---|
| bromo | 151 ± 2 | -180 ± 2 |
| silyl | 158 ± 2 | -157 ± 2 |
| dihydroxyboryl | 161 ± 3 | -151 ± 3 |
| 4-pyridyl | 162 ± 4 | -161 ± 4 |
| chloromethyl | 169 ± 2 | -175 ± 2 |
| trimethylsilyl | 171 ± 3 | -154 ± 3 |
| methylthio | 181 ± 2 | -157 ± 2 |
| methyl | 189 ± 1 | -164 ± 1 |